Computed reactions, easiest found (gas phase, electronic energies; reactants and products apart; closed-shell steps only; from a machine-learned potential, ±0.7 kcal/mol)

reaction, barrier, reaction energy (kcal/mol)
C=CC(=C)C.C[Si](C)(Cl)C[SiH3]>>C/C=C(/C)C[SiH2]C[Si](C)(C)Cl  33.3  -30.6
C=CC(=C)C.C[Si](C)(Cl)C[SiH3]>>CC(C)=CC[SiH2]C[Si](C)(C)Cl  34.6  -31.0
C=CC(=C)C.C[Si](C)(Cl)C[SiH3]>>C=C(C)C(C)[SiH2]C[Si](C)(C)Cl  58.3  -28.0
C=CC(=C)C.C[Si](C)(Cl)C[SiH3]>>C=C(C)CCC([SiH3])[Si](C)(C)Cl  82.4  -15.7
C=CC(=C)C.C[Si](C)(Cl)C[SiH3]>>C=CC(C)(C)C[Si](C)(Cl)C[SiH3]  89.4  -15.7
C#CC[Si](C)(C)Cl.C=CC(=C)C>>CC1=CCC(C[Si](C)(C)Cl)=CC1  28.0  -58.0
C=CC[Si](C)(C)Cl.CS>>CSC(C)C[Si](C)(C)Cl  46.3  -23.2
C=CC[Si](C)(C)Cl.CS>>CSCCC[Si](C)(C)Cl  47.6  -22.2
C=CC[Si](C)(C)Cl.CS>>C[Si](C)(Cl)CCCCS  87.0  -23.0
C=CCC[Si](C)(C)Cl.CS>>CSC(C)CC[Si](C)(C)Cl  43.5  -25.2
C=CCC[Si](C)(C)Cl.CS>>CSCCCC[Si](C)(C)Cl  47.3  -23.2
C=CCC[Si](C)(C)Cl.CS>>C.C=CCC[Si](C)(Cl)CS  84.5  -1.5
C=CCC[Si](C)(C)Cl.CS>>C[Si](C)(Cl)CCCCCS  89.5  -24.1
CS.C[Si](C)(Cl)CCF>>C.CS[Si](C)(Cl)CCF  56.7  -15.9
CS.C[Si](C)(Cl)CCF>>CSCC[Si](C)(C)Cl.F  58.9  -10.1
CS.C[Si](C)(Cl)CF>>CF.CS[Si](C)(C)Cl  56.2  -19.6
CS.C[Si](C)(Cl)CF>>C.CS[Si](C)(Cl)CF  56.6  -15.3